Easiest reactions found, calculated (gas phase, no zero-point energy; reactants and products apart; closed-shell steps only)

**CCC#COP(C)CC**

| product | barrier (eV) | reaction energy (eV) |
|---|---|---|
| C=PCC.CCC=C=O | 1.65 ± 0.03 | 0.48 ± 0.03 |
| C/C=P/C.CCC=C=O | 1.65 ± 0.03 | 0.34 ± 0.03 |
| C=PCC.CCC#CO | 2.71 ± 0.03 | 1.76 ± 0.03 |

**NC1OCC/C1=C/Br**

| product | barrier (eV) | reaction energy (eV) |
|---|---|---|
| N=C/C(=C\Br)CCO | 2.51 ± 0.02 | 0.19 ± 0.02 |
| N/C=C(\CBr)CC=O | 2.97 ± 0.02 | -0.19 ± 0.02 |

**C=N/C(C)=C/Cl.O=C=C(O)S**

| product | barrier (eV) | reaction energy (eV) |
|---|---|---|
| C=N[C@@H](C)[C@H](Cl)C(=O)C(O)=S | 0.90 ± 0.03 | -1.99 ± 0.03 |
| C=N[C@@]1(C)C(=O)[C@@](O)(S)[C@@H]1Cl | 1.27 ± 0.09 | -1.45 ± 0.03 |

**C[C@@]1(Br)C[C@H]1F**

| product | barrier (eV) | reaction energy (eV) |
|---|---|---|
| C=C(C)C(F)Br | 2.01 ± 0.02 | -0.44 ± 0.02 |
| Br.C=C1CC1F | 2.87 ± 0.02 | 1.42 ± 0.02 |
| Br.CC1=CC1F | 2.90 ± 0.02 | 1.45 ± 0.02 |
| C=C(Br)C(C)F | 3.04 ± 0.09 | -0.45 ± 0.02 |
| CC1(Br)C=C1.F | 3.32 ± 0.02 | 1.35 ± 0.02 |
| C[C@]1(F)C[C@@H]1Br | 3.38 ± 0.02 | -0.08 ± 0.02 |
| Br[C@]12C[C@H]1C2.F | 4.29 ± 0.02 | 1.35 ± 0.02 |